Calculated barriers (gas phase, electronic energies; closed-shell steps only; machine-learned potential, ±0.6 kcal/mol)

reaction, barrier (kcal/mol)
C=C(C=O)N(S)C(=C=N)CC >> CC/C(C#N)=[N+](S)/C(C)=C/[O-]  24.9
C=C(C=O)N(S)C(=C=N)CC >> CCC(=C=N)/[N+]([S-])=C(/C)C=O  29.9
C=C(C=O)N(S)C(=C=N)CC >> C=C1C(O)C(=N)/C(=C/C)N1S  46.4
C=C(C=O)N(S)C(=C=N)CC >> C=C(C=O)/N=C(\C#N)CC.S  48.1
C=C(C=O)N(S)C(=C=N)CC >> C/C=C1/C(=N)C(C)(C=O)N1S  49.8
CC(=O)C1(N)CC1=O >> CC1=C(N)CC(=O)O1  17.3
CC(=O)C1(N)CC1=O >> C/C(O)=C(\N)C=C=O  24.5
CC(=O)C1(N)CC1=O >> C=C=O.NC1=C(O)C1  70.0
S=C=NC1=C=CN=CPO1 >> S=C1C2N=CC3=C(OP2)N13  49.4
COC(O)(CC(C)(C)C)OC >> CC(C)(C)CC(=O)O.COC  70.0
COC(O)(CC(C)(C)C)OC >> CC(C)(C)C.COC(=O)OC  76.2
COC(O)(CC(C)(C)C)OC >> CO[C@H](O)[C@@H](OC)C(C)(C)C  111.6